NC(=O)c1ccccc1 with 8 partners: lowest calculated barriers found (gas phase, no zero-point energy; relative to separate molecules; from a machine-learned potential, ±0.9 kcal/mol)

- nitrone → CN(O)COC(=N)c1ccccc1 (barrier 6.8 kcal/mol, reaction energy -3.0 kcal/mol)
- formonitrile oxide → N=C(O/C=N\O)c1ccccc1 (barrier 11.8 kcal/mol, reaction energy -12.9 kcal/mol)
- hydrogen chloride → NC(O)(Cl)c1ccccc1 (barrier 15.1 kcal/mol, reaction energy 7.4 kcal/mol)
- phosphaethene → NC(=O)C1=C[C@@H]2C=C[C@H]1PC2 (barrier 18.0 kcal/mol, reaction energy -8.1 kcal/mol)
- diazomethane → NC(=O)C1=CC=C[C@@H]2N=NC[C@H]12 (barrier 25.3 kcal/mol, reaction energy -5.8 kcal/mol)
- 1,3-butadiene → NC(=O)[C@@]12C=CC=C[C@@H]1CC=CC2 (barrier 34.6 kcal/mol, reaction energy -7.9 kcal/mol)
- methyl vinyl ether → CO[C@@H]1C[C@H]2C=C[C@]1(C(N)=O)C=C2 (barrier 36.7 kcal/mol, reaction energy 6.5 kcal/mol)
- 1-methoxybutadiene → CO[C@@H]1C=CC[C@@]2(C(N)=O)C=CC=C[C@@H]12 (barrier 40.1 kcal/mol, reaction energy -3.0 kcal/mol)